Addition, calculated barrier (electronic energies, gas phase; relative to separate molecules; closed-shell steps only)

(barrier; kcal/mol)
FC1CC=N1.O=C=C(Cl)C=S → O=C([C@H](Cl)C=S)N1C=C[C@H]1F: 39.5 ± 0.8
N#C/C=C\O.O=CO → N#CC(C=O)C(O)O: 29.0 ± 0.6
O=CSC#CBr.S=C=C1CCC1 → OC(SC#CBr)C(=S)C1=CCC1: 37.0 ± 0.9
NO.O/C=C/CCO → OCCC(CO)NO: 53.6 ± 0.6
O/C=C/CCl.O=CO → O=CC(CCl)C(O)O: 24.6 ± 0.6
C=C/C=C/OC.N/C=C/O → C=CC[C@H](OC)[C@H](N)C=O: 27.7 ± 0.7
C#CC/C=C/O.P → O/C=C/C/C=C\P: 60.5 ± 2.1
O.O/C=C/OC(F)(F)F → OCC(O)OC(F)(F)F: 60.9 ± 0.6
O/C=C/S.c1ccoc1 → O[C@H](C=S)[C@H]1C=COC1: 28.7 ± 0.6
O/C=C\C(F)F.O=CO → OC(O)O/C=C\C(F)F: 40.8 ± 0.7
O/C=C/c1ccccc1.P → OC(P)Cc1ccccc1: 46.9 ± 0.7
C=COC.O/C=C/C1CCC1 → CO[C@H](C)[C@H](O)C=C1CCC1: 43.0 ± 0.4
COC/C=C\O.O → COCC(O)CO: 69.5 ± 0.3
CC(=O)O.CN(C)/C=C/O → C=C(O)OC(CO)N(C)C: 35.5 ± 0.7
C=C(N)C(=C)Cl.S=c1cn[nH]o1 → C=C(Cl)C(=C)NC1(S)C=NNO1: 35.6 ± 0.9
O.O/C=C/Cc1ccccc1 → O/C=C/C[C@H]1C=CC=C[C@@H]1O: 76.8 ± 0.5
C#N.N/C=C\O → N=CO/C=C\N: 53.7 ± 0.5
O=C(O)C/C=C/O.P → O=C(O)CCC(O)P: 45.9 ± 0.6
CC(=O)/C=C/O.c1c[nH]cn1 → C/C(O)=C/C(O)c1cnc[nH]1: 34.9 ± 0.8
C=CC=C.O/C=C/C1CO1 → C=C[C@H](C)[C@H](C=O)[C@@H]1CO1: 27.9 ± 0.4
C=C/C=C/OC.NC/C=C/O → CO/C=C/CCO/C=C/CN: 59.5 ± 0.8
C=CO.CC(=O)O → CC(O)OCC=O: 67.5 ± 0.4
C=C/C=C\O.C=CC=C → C=C[C@H](C=O)[C@@H](C)C=C: 28.6 ± 0.4
C1=CCC=C1.C=CO → CC(O)C1C=CC=C1: 29.9 ± 0.3
C#C/C=C\O.CO → CO/C=C/C=C\O: 45.8 ± 0.3